Calculated reactions (gas phase, electronic energies; machine-learned potential, ±3 kJ/mol)

**CCn1[nH]oc(=O)c1=O**
1. CCN=N.O=C=O.[C-]#[O+]; Ea = 64 kJ/mol
2. C=C.O=c1o[nH]nc1O; Ea = 213 kJ/mol  (loss of ethylene)
3. CCN=C=O.N=O.[C-]#[O+]; Ea = 252 kJ/mol
4. CCN1N2OC(=O)C12O; Ea = 409 kJ/mol